Lowest calculated barriers found (gas phase, no zero-point energy; reactants and products apart; closed-shell steps only; from a machine-learned potential)

O=C(F)C1CNCC/C1=C\O

| product | barrier (kcal/mol) | reaction energy (kcal/mol) |
|---|---|---|
| C=NCC/C(=C\C(=O)F)CO | 58.2 ± 0.8 | 17.7 ± 0.8 |
| O=C[C@@]12CCNC[C@@H]1[C@@]2(O)F | 68.1 ± 0.8 | 21.2 ± 0.8 |
| C=C(C=O)C(CNC)C(=O)F | 85.3 ± 0.9 | 14.1 ± 0.8 |
| C=NCC/C(=C\O)CC(=O)F | 99.4 ± 0.8 | 15.3 ± 0.8 |
| C=NCC(C(=O)F)/C(C)=C/O | 106.8 ± 0.8 | 15.0 ± 0.8 |

* * *

CNP(O)C(C)(C)O

| product | barrier (kcal/mol) | reaction energy (kcal/mol) |
|---|---|---|
| C/N=P/C(C)(C)O.O | 61.2 ± 0.6 | 38.7 ± 0.6 |
| C=N.CC(C)(O)PO | 80.7 ± 0.6 | 38.5 ± 0.6 |
| C/N=P/O.CC(C)O | 84.7 ± 0.6 | 22.7 ± 0.6 |
| C.C/[NH+]=P(\O)=C(/C)[O-] | 85.4 ± 0.6 | 9.1 ± 0.6 |
| C/N=P\O.CC(C)O | 87.9 ± 0.6 | 22.7 ± 0.6 |

* * *

N=C(Cl)C=C=O.N=C(O)N=S

| product | barrier (kcal/mol) | reaction energy (kcal/mol) |
|---|---|---|
| N=C(Cl)C1SN=C(O)NC1=O | 5.0 ± 2.1 | -73.7 ± 2.1 |